Calculated reactions, lowest barriers found (electronic energies, gas phase; products apart; closed-shell steps only; ±3 kJ/mol)

reaction, barrier, reaction energy (kJ/mol)
C=C1C[C@](C)(ONC)[C@@H]1C >> C=C1C[C@](C)(O)[C@@H]1C.C=N  240  -71